Lowest calculated barriers found (electronic energies, gas phase; products apart; ±3 kJ/mol)

reactant: CCC(C)/C=N/C=C(\C)O
product: C=C(O)[CH-]/[NH+]=C/C(C)CC
reaction energy: 139 kJ/mol
barrier: 206 kJ/mol

reactant: CCC(C)/C=N/C=C(\C)O
product: C.CCC(C)/C=N/C=C=O
reaction energy: 88 kJ/mol
barrier: 381 kJ/mol